Computed activation energies (electronic energies, gas phase; ±5 kJ/mol)

reactant: CC(=O)[CH:3](C=[CH2:4])[O:2]/C=[CH:1]\c1ccncc1
product: CC(=O)/[CH:3]=C\[CH2:4][CH:1](C=[O:2])c1ccncc1
bonds: broken O2-C3; formed C1-C4
barrier: 159 kJ/mol